Calculated relative energies of isomers, kcal/mol (electronic energies, gas phase; best shapes found; ±0.6 kcal/mol)

| isomer | energy |
|---|---|
| CON1S[C@](C)(C=S)C[C@@H]1F | 0 |
| CON1S[C@]2(C[C@@H]1F)C[C@@H]2S | 10 |
| CON1C(F)C[C-]2CCS[S+]21 | 26 |

---

| isomer | energy |
|---|---|
| C=C1CC[C@H]2S[C@@]12C | 0 |
| C=C1CCC(C)C1=S | 0 |
| CC1=C(C)SC=CC1 | 1 |
| C=C1CC=CC1(C)S | 7 |
| C=C1CCC(S)C1=C | 8 |
| C=C1CCC1(C)C=S | 28 |